Easiest reactions found, calculated (gas phase, no zero-point energy; reactants and products apart; closed-shell steps only; machine-learned potential, ±0.8 kcal/mol)

Start: CNN1CC=C1S
→ C=C/C(S)=N/NC: Ea = 18 kcal/mol   ΔE -27 kcal/mol  (ring opening)
→ C=N.SC1=NCC1: Ea = 40 kcal/mol   ΔE -12 kcal/mol
→ CNN1CCC1=S: Ea = 50 kcal/mol   ΔE -26 kcal/mol  ([1,3] hydrogen shift)


Start: C/N=C(/C)SC.CN1CBCC1
→ C/N=C(/CB1CCN(C)C1)SC.[H][H]: Ea = 31 kcal/mol   ΔE 1 kcal/mol


Start: C=CC(=O)S.NSCC1=CC1
→ NS/C=C1/CC1CCC(=O)S: Ea = 21 kcal/mol   ΔE -42 kcal/mol  (addition)
→ C=C[C@](O)(S)[C@H]1C=C1CSN: Ea = 34 kcal/mol   ΔE -7 kcal/mol  (addition)
→ C=C[C@H](S)O[C@H]1C=C1CSN: Ea = 39 kcal/mol   ΔE 0 kcal/mol  (addition)


Start: C=C(C)C(C)N(CC)CCC
→ CC/C=N/CC.CC=C(C)C: Ea = 61 kcal/mol   ΔE 7 kcal/mol
→ CC/C=N\CC.CC=C(C)C: Ea = 62 kcal/mol   ΔE 11 kcal/mol